Easiest reactions found, calculated (gas phase, no zero-point energy; products apart; ±0.6 kcal/mol)

product, barrier, reaction energy (kcal/mol)

CN/C=C/C1=NCN1
C=NC(=N)/C=C/NC	26	-9  (ring opening)
C/N=C/CC1=NCN1	63	+3  ([1,3] hydrogen shift)
C=N.CN/C=C/C#N	64	-1  (retro-[2+2] cycloaddition)
C/N=C\C=C1NCN1	75	+7  ([1,5] hydrogen shift)
CNC=C=C=NCN	89	+19